Loss of ethane, calculated (gas phase, electronic energies; products apart; closed-shell steps only; machine-learned potential)

(barrier, reaction energy; kcal/mol)
C=CSSC(O)CC>>C=CSSC=O.CC  89.7 ± 0.6  11.7 ± 0.6
CCC(O)=C=C=S>>CC.O=C=C=C=S  81.7 ± 0.5  -0.5 ± 0.5
CC/C=N/C(N)(N)C(F)S>>CC.NC1(N)N=CSC1F  92.3 ± 0.7  1.9 ± 0.7
CCC(N)CCSCN>>CC.N=CCCSCN  85.4 ± 2.1  19.6 ± 0.6
CCC1(S)CC=C(C)S1>>CC.CC1=CCC(=S)S1  83.5 ± 0.6  11.8 ± 0.6
CC/C(O)=C(/F)PC>>CC.CPC(F)=C=O  96.9 ± 0.6  30.4 ± 0.6